Isomers by computed energy, eV (gas phase, electronic energies; best shapes found; ±0.02 eV)

N#CC1(Br)ONC(=O)S1  0.00
N#CC(=S)ONC(=O)Br  0.12
N#CC1(Br)ON=C(O)S1  0.24
N#CC(S)(Br)ON=C=O  0.92
N=C=C(Br)SC(=O)N=O  1.81

NC1=NCC(O)OC1  0.00
COC1CNC(=N)O1  0.09
N=C1COC(O)CN1  0.11
N/C(CO)=N\CC=O  0.24
N=C1COC(CN)O1  0.25
N[C@]12CO[C@H](CN1)O2  0.28
N[C@@]12CO[C@@H](CO1)N2  0.39
NC1=COC(O)CN1  0.40
NCC1OC=C(N)O1  0.90
NC1(NCC=O)CO1  1.23